Easiest reactions found, calculated (gas phase, no zero-point energy; reactants and products apart; closed-shell steps only; machine-learned potential)

# CON(C)C(=S)N1CNSN1
  C/N=C(/S)N1CNSN1.C=O   Ea = 43.5 ± 0.8 kcal/mol, energy change -10.1 ± 0.8 kcal/mol
  C=NSNNC(=S)N(C)OC   Ea = 73.6 ± 0.8 kcal/mol, energy change 4.2 ± 0.8 kcal/mol
# C#C/C=C/CO.C=C(CCl)PC
  CP[C@@]1(CCl)CC=C=C[C@@H]1CO   Ea = 25.9 ± 0.8 kcal/mol, energy change -13.7 ± 0.9 kcal/mol
  CP[C@@]1(CCl)C=C=C[C@H](CO)C1   Ea = 27.0 ± 0.8 kcal/mol, energy change -17.6 ± 0.9 kcal/mol
  CP[C@@]1(CCl)CC=C=C[C@H]1CO   Ea = 27.0 ± 0.8 kcal/mol, energy change -15.4 ± 0.9 kcal/mol
  C/P=C(\CCl)C/C=C/C=C/CO   Ea = 27.8 ± 0.9 kcal/mol, energy change -41.8 ± 0.8 kcal/mol
  C=C=C[C@@H](CO)[C@@H](Cl)C(=C)PC   Ea = 48.8 ± 2.2 kcal/mol, energy change -24.4 ± 0.8 kcal/mol
# CC1CSC1=S.CNN=C=N
  CNN(C#N)[C@@]1(S)SC[C@@H]1C   Ea = 22.9 ± 0.8 kcal/mol, energy change -13.6 ± 0.8 kcal/mol
  CNN=C=NC(=S)C(C)CS   Ea = 50.2 ± 0.8 kcal/mol, energy change -9.2 ± 0.8 kcal/mol
# C=NCF.O=c1ocns1
  O=C1OC(C/N=C\F)NS1   Ea = 42.6 ± 0.7 kcal/mol, energy change -17.4 ± 0.7 kcal/mol
  O=C1OCN(C/N=C\F)S1   Ea = 47.5 ± 0.7 kcal/mol, energy change -8.6 ± 0.7 kcal/mol
  OC1(C/N=C\F)OC=NS1   Ea = 52.2 ± 0.7 kcal/mol, energy change -6.8 ± 0.7 kcal/mol
  O=c1oc(CNCF)ns1   Ea = 53.7 ± 0.8 kcal/mol, energy change -25.9 ± 0.7 kcal/mol
  F/C=N\COC1OC=NS1   Ea = 55.8 ± 0.7 kcal/mol, energy change 5.6 ± 0.7 kcal/mol
# C=C(O)/C(=C(/C)NC)C(O)S
  C/N=C(C)/C(=C(\C)O)C(O)S   Ea = 23.1 ± 0.8 kcal/mol, energy change -5.5 ± 0.8 kcal/mol
  C=C(O)/C(C=O)=C(/C)NC.S   Ea = 30.6 ± 0.8 kcal/mol, energy change 3.4 ± 0.8 kcal/mol
  CN/C(C)=C(\C(C)=O)C(O)S   Ea = 45.2 ± 0.8 kcal/mol, energy change -19.2 ± 0.8 kcal/mol
  C=C=C(/C(C)=N/C)C(O)S.O   Ea = 47.5 ± 0.8 kcal/mol, energy change 20.2 ± 0.8 kcal/mol
  C=C(O)/C=C(/C)NC.O=CS   Ea = 55.7 ± 0.8 kcal/mol, energy change 5.6 ± 0.8 kcal/mol
  CC/C(O)=C(\C(C)=N)C(O)S   Ea = 74.5 ± 0.8 kcal/mol, energy change -11.1 ± 0.8 kcal/mol
# C=C=C(ON)N(C)CC
  C=C/C(O[NH-])=[N+](\C)CC   Ea = 24.4 ± 0.6 kcal/mol, energy change 6.7 ± 0.6 kcal/mol
  CCN(C)C1=C(C)NO1   Ea = 69.8 ± 0.7 kcal/mol, energy change -12.3 ± 0.6 kcal/mol